Lowest calculated barriers found (gas phase, electronic energies; reactants and products apart; closed-shell steps only)

**C=CC(C)(C)P.OC(S)OCF**
- C[C@H](S[C@H](O)OCF)C(C)(C)P: barrier 39.2 ± 0.9 kcal/mol, energy change -22.6 ± 0.8 kcal/mol
- C[C@H](O[C@H](S)OCF)C(C)(C)P: barrier 47.6 ± 0.8 kcal/mol, energy change -15.7 ± 0.8 kcal/mol
- CC(C)(P)CCSC(O)OCF: barrier 51.3 ± 0.8 kcal/mol, energy change -23.0 ± 0.8 kcal/mol

---

**CONCCN.O=CC1=C(Br)C1**
- CONCCNC1(Br)C/C1=C/O: barrier 14.8 ± 0.8 kcal/mol, energy change -31.6 ± 0.8 kcal/mol
- CONCCNC(O)C1=C(Br)C1: barrier 27.7 ± 0.8 kcal/mol, energy change -11.9 ± 0.8 kcal/mol

---

**CC1(O)[SiH2]S1**
- CC(=O)[SiH2]S: barrier 12.1 ± 0.3 kcal/mol, energy change -14.3 ± 0.3 kcal/mol
- CC(O)[SiH]=S: barrier 24.3 ± 0.4 kcal/mol, energy change -9.2 ± 0.3 kcal/mol
- CC(=O)[SiH]=S.[H][H]: barrier 26.2 ± 0.3 kcal/mol, energy change 15.2 ± 0.4 kcal/mol
- C=C(O)[SiH2]S: barrier 31.9 ± 0.3 kcal/mol, energy change -7.8 ± 0.3 kcal/mol
- CC1(O)[SiH-][SH+]1: barrier 42.4 ± 0.3 kcal/mol, energy change 27.7 ± 0.4 kcal/mol

---

**CC#CN(C=O)[C@H]1C[C@H]1Cl**
- CC=C=NC=O.ClC1C=C1: barrier 68.3 ± 0.7 kcal/mol, energy change 39.1 ± 0.7 kcal/mol